Computed reactions and their energies (electronic energies, gas phase; products apart; closed-shell steps only; machine-learned potential)

From C[C@H]1CN(C)[C@@H](F)C(=O)O1

| product | reaction energy (eV) | kind |
|---|---|---|
| C=CCN(C)C(F)C(=O)O | +0.53 ± 0.03 |  |
| C/C=C/N(C)C(F)C(=O)O | +0.27 ± 0.03 |  |

* * *

From C=C(C)OCC(=C)SC=C=N

| product | reaction energy (eV) | kind |
|---|---|---|
| C=C(CCC(C)=O)SC=C=N | -0.90 ± 0.03 | [3,3] sigmatropic shift |
| C=C([CH-][O+]=C(C)C)SC=C=N | +1.68 ± 0.03 | [1,4] hydrogen shift |
| C=CCOC(=C)C.N#CC=S | +0.22 ± 0.03 |  |
| C=C(C)OCC(=C)SC1C=N1 | +0.78 ± 0.03 |  |

* * *

From CON1COC1

| product | reaction energy (eV) | kind |
|---|---|---|
| C=NOC.C=O | -0.16 ± 0.02 | retro-[2+2] cycloaddition |

* * *

From N/C=C(/C#CO)CCN

| product | reaction energy (eV) | kind |
|---|---|---|
| NCCC(=C=C[O-])C=[NH2+] | +0.53 ± 0.03 | [1,2] hydrogen shift |
| N=CC(=C=CO)CCN | -0.28 ± 0.03 | [1,5] hydrogen shift |

* * *

From C=C=C(N=C)C(Cl)CC

| product | reaction energy (eV) | kind |
|---|---|---|
| C=C1CN=C1C(Cl)CC | -0.49 ± 0.03 | ring closure (ring of 4) |
| C#C/C(=N\C)C(Cl)CC | -0.10 ± 0.03 | [1,5] hydrogen shift |
| C#C/C(=C\CC)N=C.Cl | +0.64 ± 0.03 | loss of hydrogen chloride |
| C=C=C(/C=C/C)N=C.Cl | +0.67 ± 0.03 | loss of hydrogen chloride |
| C=C[C@]1(N=C)CC[C@H]1Cl | -0.29 ± 0.03 |  |
| C=C1/C(=N/C)C1(Cl)CC | +0.62 ± 0.03 |  |
| C=C=C1C(Cl)CCN1C | -0.43 ± 0.03 |  |

* * *

From C[C@H](N)[C@](C)(Cl)CN

| product | reaction energy (eV) | kind |
|---|---|---|
| C=C(CN)C(C)N.Cl | +0.94 ± 0.02 | loss of hydrogen chloride |
| C/C(N)=C(\C)CN.Cl | +0.74 ± 0.02 | loss of hydrogen chloride |
| CC(C)(C=N)CN.Cl | +0.69 ± 0.02 | loss of hydrogen chloride |
| C[C@H](N)[C@@H](CN)CCl | +0.20 ± 0.02 |  |
| C=CC(C)(Cl)CN.N | +0.74 ± 0.02 | loss of ammonia |
| C=CN.CC(Cl)CN | +0.96 ± 0.02 |  |
| CC(Cl)CN.CC=N | +0.83 ± 0.02 |  |

* * *

From C[C@H]1CN[C@]1(N)C#CCl

| product | reaction energy (eV) | kind |
|---|---|---|
| CC(CN)C(=N)C#CCl | -0.47 ± 0.03 |  |
| C#CCl.CC1CNC1=N | +0.55 ± 0.03 |  |

* * *

From OC=C=C=COCCl

| product | reaction energy (eV) | kind |
|---|---|---|
| C#C/C=C/O.O=CCl | -0.49 ± 0.02 |  |
| O=CC#CCOCCl | -0.63 ± 0.02 | [1,5] hydrogen shift |
| O=CC=C=COCCl | -0.74 ± 0.02 | [1,3] hydrogen shift |
| OCC#C[CH-]/[O+]=C/Cl | +1.59 ± 0.09 | [1,6] hydrogen shift |